Calculated reactions, lowest barriers found (gas phase, electronic energies; reactants and products apart; closed-shell steps only)

**CCOC(=C=O)SS**
* CCOC(=S)C(=O)S, activation energy 151 ± 2 kJ/mol   energy change -102 ± 2 kJ/mol
* CCOC=S=S.[C-]#[O+], activation energy 183 ± 2 kJ/mol   energy change -11 ± 2 kJ/mol
* CCOC1=C(O)S1=S, activation energy 192 ± 3 kJ/mol   energy change 146 ± 2 kJ/mol
* C=C.O=CC(=O)SS, activation energy 197 ± 2 kJ/mol   energy change 0 ± 2 kJ/mol
* OC1=C(SS)OCC1, activation energy 306 ± 2 kJ/mol   energy change -68 ± 2 kJ/mol

* * *

**C/C=N/C(C)C=C=NC**
* C#CN(C)C(C)/N=C/C, activation energy 171 ± 3 kJ/mol   energy change 71 ± 3 kJ/mol
* C/C=C\C=N/C.CC#N, activation energy 194 ± 3 kJ/mol   energy change -26 ± 3 kJ/mol
* C=CNC(C)C=C=NC, activation energy 285 ± 3 kJ/mol   energy change 22 ± 3 kJ/mol

* * *

**CC(C)SC(C)(C)C=O**
* CC(C)=CO.CC(C)=S, activation energy 190 ± 3 kJ/mol   energy change 112 ± 3 kJ/mol
* C=C(C)C=O.CC(C)S, activation energy 258 ± 9 kJ/mol   energy change 88 ± 3 kJ/mol
* C=CC.CC(C)(S)C=O, activation energy 289 ± 3 kJ/mol   energy change 102 ± 3 kJ/mol
* C=C(C)SC(C)C.C=O, activation energy 344 ± 3 kJ/mol   energy change 131 ± 3 kJ/mol

* * *

**F[B-](F)(F)[N+]#CCc1ccc(C(F)(F)F)cc1**
* FB(F)/N=C(\F)Cc1ccc(C(F)(F)F)cc1, activation energy 167 ± 5 kJ/mol   energy change 78 ± 5 kJ/mol

* * *

**CSC1CC(=O)[Si]1(C)C**
* CSC1C[Si]1(C)C.[C-]#[O+], activation energy 169 ± 3 kJ/mol   energy change 51 ± 3 kJ/mol
* C=C[Si](C)(C)C(=O)SC, activation energy 225 ± 3 kJ/mol   energy change -44 ± 3 kJ/mol
* C=CSC.C[Si](C)=C=O, activation energy 236 ± 3 kJ/mol   energy change 184 ± 3 kJ/mol
* CS.C[Si]1(C)C=CC1=O, activation energy 254 ± 3 kJ/mol   energy change 81 ± 3 kJ/mol

* * *

**B/C(F)=N/C.CC/C=N/CC**
* B[C@@](F)(N=C)[C@@H](CC)NCC, activation energy 103 ± 3 kJ/mol   energy change -39 ± 3 kJ/mol

* * *

**CCC1(C)CCC1(N)N**
* CCC1(C)CCC1=N.N, activation energy 246 ± 3 kJ/mol   energy change 47 ± 3 kJ/mol
* CCC(C)CCC(=N)N, activation energy 281 ± 9 kJ/mol   energy change -66 ± 3 kJ/mol
* C=C.CCC(C)=C(N)N, activation energy 288 ± 9 kJ/mol   energy change 78 ± 3 kJ/mol

* * *

**CCC1CCC(C)=C1N**
* C=C.CC1CCC=C1N, activation energy 256 ± 3 kJ/mol   energy change 120 ± 3 kJ/mol
* CC[C@@H]1CC[C@H](C)C1=N, activation energy 314 ± 3 kJ/mol   energy change -2 ± 3 kJ/mol
* CC[C@@H]1CC[C@@H](C)C1=N, activation energy 318 ± 3 kJ/mol   energy change -5 ± 3 kJ/mol
* CCCCCC(C)=C=N, activation energy 444 ± 3 kJ/mol   energy change 109 ± 3 kJ/mol